Calculated start, saddle point and product (electronic energies, gas phase; ±2 kJ/mol)

C/C=C(\C)NC=O → C/C=C(\C)OC=N ([1,3] shift of a group)

16
reactant, positions in Å
C -1.218 1.663 1.287
C -1.106 0.534 0.314
C 0.015 -0.054 -0.121
C 1.411 0.305 0.282
N -0.112 -1.065 -1.107
C 0.744 -2.087 -1.379
O 1.810 -2.301 -0.845
H -1.857 1.384 2.125
H -0.255 1.962 1.692
H -1.670 2.537 0.817
H -2.047 0.164 -0.083
H 1.415 1.209 0.880
H 1.880 -0.501 0.840
H 2.023 0.469 -0.605
H -0.999 -1.110 -1.580
H 0.348 -2.728 -2.181

16
transition state, 275 kJ/mol above the reactant
C -0.994 1.013 1.882
C -0.945 0.063 0.718
C 0.124 -0.083 -0.048
C 1.462 0.558 0.005
N -0.273 -0.474 -1.908
C 0.198 -1.653 -1.697
O 0.569 -1.842 -0.499
H -1.253 0.484 2.800
H -0.037 1.502 2.046
H -1.748 1.788 1.730
H -1.824 -0.529 0.509
H 1.361 1.608 0.278
H 2.095 0.055 0.735
H 1.950 0.504 -0.963
H -0.599 -0.168 -2.816
H 0.296 -2.441 -2.439

16
product, +70 kJ/mol relative to the reactant
C -1.048 1.005 1.949
C -0.861 -0.113 0.976
C 0.210 -0.321 0.215
C 1.483 0.449 0.145
N -0.084 -0.198 -2.464
C 0.081 -1.321 -1.906
O 0.205 -1.484 -0.578
H -1.237 0.618 2.951
H -0.184 1.661 2.000
H -1.912 1.611 1.672
H -1.675 -0.820 0.870
H 1.476 1.284 0.837
H 2.322 -0.202 0.393
H 1.631 0.830 -0.863
H -0.159 -0.327 -3.467
H 0.136 -2.290 -2.396

Bond lengths, start to saddle to product (Å; atoms in order): C3-N5 1.42, 1.94, 2.70; C3-O7 2.97, 1.87, 1.41